Easiest reactions found, calculated (electronic energies, gas phase; products apart, ions in contact; closed-shell steps only)

CCSCCSN

| product | barrier (eV) | reaction energy (eV) | kind |
|---|---|---|---|
| C=CSCC.NS | 2.57 ± 0.02 | 1.03 ± 0.02 |  |

* * *

C=CO[C@]1(C)C[C@H](C)[C@@H]1SC

| product | barrier (eV) | reaction energy (eV) | kind |
|---|---|---|---|
| CC=O.CS[C@@H]1C(C)=C[C@@H]1C | 2.18 ± 0.03 | 0.41 ± 0.03 | loss of acetaldehyde |
| C/C=C\SC.C=COC(=C)C | 3.11 ± 0.09 | 0.84 ± 0.03 | retro-[2+2] cycloaddition |

* * *

CCC(S)C(C)(C)N(C)N

| product | barrier (eV) | reaction energy (eV) | kind |
|---|---|---|---|
| CCC(S)=C(C)C.CNN | 2.80 ± 0.03 | 0.74 ± 0.03 |  |
| C/C=C/C(C)(C)N(C)N.S | 2.84 ± 0.03 | 0.82 ± 0.03 | loss of hydrogen sulfide |
| CC(C)N(C)N.CCC=S | 3.13 ± 0.03 | 0.93 ± 0.03 |  |
| CC.CN(N)C(C)(C)C=S | 3.24 ± 0.03 | 0.88 ± 0.03 | loss of ethane |

* * *

CC(C)(C=S)CCl

| product | barrier (eV) | reaction energy (eV) | kind |
|---|---|---|---|
| C[C@H]1S[C@]1(C)CCl | 2.48 ± 0.02 | -0.26 ± 0.02 |  |
| C=C(C)C.S=CCl | 2.54 ± 0.02 | 1.02 ± 0.02 |  |
| CC1(C)SC1CCl | 2.55 ± 0.02 | -0.25 ± 0.02 |  |
| C=C(C)CCl.C=S | 2.85 ± 0.09 | 1.24 ± 0.02 |  |
| CC1(C)CC1SCl | 2.87 ± 0.02 | 0.34 ± 0.02 |  |
| CCC(C)(Cl)C=S | 3.04 ± 0.02 | -0.05 ± 0.02 |  |

* * *

O=CC1CC(O)=C1CO

| product | barrier (eV) | reaction energy (eV) | kind |
|---|---|---|---|
| C=C1C(=O)CC1C=O.O | 1.26 ± 0.02 | 0.07 ± 0.02 | loss of water |
| C=C(O)/C(=C\C=O)CO | 1.47 ± 0.02 | -0.17 ± 0.02 | ring opening |
| OC[C@]12C(O)=C[C@H]1[C@H]2O | 2.61 ± 0.02 | 1.34 ± 0.02 |  |
| CC(C=O)C(=C=O)CO | 3.31 ± 0.02 | -0.34 ± 0.02 |  |

* * *

NPC(Cl)NC1COC1

| product | barrier (eV) | reaction energy (eV) | kind |
|---|---|---|---|
| Cl.NP/C=N\C1COC1 | 1.01 ± 0.03 | 0.87 ± 0.03 | loss of hydrogen chloride |
| Cl.N/P=C/NC1COC1 | 2.53 ± 0.03 | 0.76 ± 0.03 | loss of hydrogen chloride |
| N/P=C/[NH2+]C1COC1.[Cl-] | 2.63 ± 0.03 | 1.33 ± 0.03 | loss of chloride |
| C=CNC(Cl)PN.C=O | 3.12 ± 0.03 | 0.29 ± 0.03 | retro-[2+2] cycloaddition |
| COC/C=N/C(Cl)PN | 3.93 ± 0.03 | -0.14 ± 0.03 |  |
| NPC(Cl)N[C-]1C[OH+]C1 | 4.14 ± 0.03 | 3.65 ± 0.03 | hydrogen shift |

* * *

C[C@H]1[C@H](O)[C@@H]1Cl

| product | barrier (eV) | reaction energy (eV) | kind |
|---|---|---|---|
| C/C=C/C=O.Cl | 1.45 ± 0.02 | -0.27 ± 0.02 | loss of hydrogen chloride |
| CC1=CC1O.Cl | 3.15 ± 0.02 | 1.46 ± 0.02 | loss of hydrogen chloride |
| CC1CC1=O.Cl | 3.56 ± 0.02 | 0.73 ± 0.02 | loss of hydrogen chloride |

* * *

O=C(CO)CCBr

| product | barrier (eV) | reaction energy (eV) | kind |
|---|---|---|---|
| Br.C=CC(=O)CO | 2.66 ± 0.02 | 0.87 ± 0.02 | loss of hydrogen bromide |
| OC/C(O)=C\CBr | 3.06 ± 0.02 | 0.51 ± 0.02 | [1,3] hydrogen shift |
| O/C=C(/O)CCBr | 3.09 ± 0.02 | 0.57 ± 0.02 | [1,3] hydrogen shift |
| OC/C(O)=C/CBr | 3.23 ± 0.02 | 0.44 ± 0.02 | [1,3] hydrogen shift |
| C=O.CCBr.[C-]#[O+] | 3.27 ± 0.02 | 1.09 ± 0.02 |  |
| O=CC(=O)CCBr.[H][H] | 4.25 ± 0.02 | 1.36 ± 0.02 | loss of hydrogen |
| C=O.O=CCCBr | 4.65 ± 0.02 | 1.17 ± 0.02 | loss of formaldehyde |